Computed reactions, easiest found (gas phase, no zero-point energy; products apart; ±0.6 kcal/mol)

{"reactant": "CCC(O)(CC)C(C)=O", "reactions_kcal_mol": [{"product": "CCC1(CC)OC1(C)O", "barrier": 51.5, "reaction_energy": 17.2}, {"product": "C=C.CC/C(O)=C(\\C)O", "barrier": 58.5, "reaction_energy": 36.6, "type": "loss of ethylene"}, {"product": "C=C(O)C(O)(CC)CC", "barrier": 67.9, "reaction_energy": 12.1, "type": "[1,3] hydrogen shift"}, {"product": "C/C=C(/CC)C(C)=O.O", "barrier": 71.6, "reaction_energy": 14.5, "type": "loss of water"}, {"product": "C=CO.CCC(=O)CC", "barrier": 82.6, "reaction_energy": 23.9}]}
{"reactant": "CCNC(CO)NC", "reactions_kcal_mol": [{"product": "C/N=C/CO.CCN", "barrier": 54.1, "reaction_energy": 12.9}, {"product": "CC/N=C/CO.CN", "barrier": 54.9, "reaction_energy": 13.0, "type": "loss of methylamine"}, {"product": "CCNC([CH-]O)[NH2+]C", "barrier": 70.7, "reaction_energy": 63.0, "type": "[1,3] hydrogen shift"}, {"product": "CCN.CN/C=C/O", "barrier": 76.9, "reaction_energy": 20.2}, {"product": "CCOCC(N)NC", "barrier": 84.3, "reaction_energy": 1.7}, {"product": "CCNC.N=CCO", "barrier": 90.1, "reaction_energy": 15.5}]}